Easiest calculated reactions found for OB(O)/C=C/CCl, by partner (gas phase, electronic energies; relative to separate molecules; ±3 kJ/mol)

| partner | products | barrier (kJ/mol) | reaction energy (kJ/mol) |
|---|---|---|---|
| 1,3-butadiene | OB(O)[C@@H]1CC=CC[C@H]1CCl | 92 | -171 |
| isoprene | CC1=CC[C@@H](B(O)O)[C@H](CCl)C1 | 98 | -180 |
| vinyl alcohol | O=CCC(CCl)CB(O)O | 110 | -128 |
| acetic acid | CC(=O)OC(CCl)CB(O)O | 136 | -55 |
| hydrogen cyanide | N=CC(/C=C\Cl)B(O)O | 157 | -26 |
| methanol | COC(CCl)CB(O)O | 203 | -60 |